Calculated barriers (gas phase, electronic energies; closed-shell steps only; from a machine-learned potential, ±0.6 kcal/mol)

reactant: COCN(C=O)CSC
product: C=O.CSCN(C)C=O
barrier: 80.0 kcal/mol

reactant: COCN(C=O)CSC
product: COC.CSCN=C=O
barrier: 83.8 kcal/mol

reactant: COCN(C=O)CSC
product: C=S.COCN(C)C=O
barrier: 84.5 kcal/mol

reactant: COCN(C=O)CSC
product: CCSN(C=O)COC
barrier: 106.7 kcal/mol

reactant: COCN(C=O)CSC
product: C=O.CO/C=N\CSC
barrier: 112.1 kcal/mol